Calculated start, saddle point and product (electronic energies, gas phase; ±3 kJ/mol)

CSC(OC(=O)O)P(F)CBr → CSC(O)P(F)CBr.O=C=O (loss of carbon dioxide)

18
reactant, positions in Å
C -0.122 -2.149 2.035
S -0.587 -0.406 1.923
C -0.356 -0.094 0.163
O 0.810 0.703 -0.107
C 1.979 0.024 -0.129
O 2.099 -1.161 -0.066
O 3.001 0.869 -0.254
P -1.889 0.721 -0.476
F -1.822 2.060 0.389
C -1.192 1.386 -2.034
Br -2.571 2.388 -2.959
H 0.894 -2.296 1.684
H -0.818 -2.767 1.474
H -0.194 -2.404 3.089
H -0.259 -1.057 -0.343
H 2.661 1.769 -0.233
H -0.894 0.569 -2.689
H -0.358 2.059 -1.866

18
transition state, 172 kJ/mol above the reactant
C -0.038 -2.065 1.963
S -0.402 -0.301 1.810
C -0.321 -0.089 0.016
O 0.888 0.511 -0.441
C 2.311 -0.107 0.124
O 2.550 -1.249 0.010
O 2.711 1.002 0.547
P -1.821 0.877 -0.498
F -1.473 2.223 0.291
C -1.236 1.388 -2.155
Br -2.565 2.560 -2.945
H 0.956 -2.295 1.589
H -0.792 -2.653 1.446
H -0.089 -2.286 3.026
H -0.395 -1.078 -0.444
H 1.548 1.326 0.185
H -1.146 0.518 -2.802
H -0.298 1.930 -2.121

18
product, -37 kJ/mol relative to the reactant
C 0.155 -1.809 2.125
S -1.031 -0.463 1.954
C -0.674 -0.007 0.246
O 0.636 0.486 0.056
C 3.036 -0.678 -0.665
O 2.564 -1.738 -0.731
O 3.527 0.370 -0.602
P -2.001 1.178 -0.309
F -1.344 2.493 0.334
C -1.374 1.371 -2.016
Br -2.357 2.793 -2.895
H 1.162 -1.458 1.920
H -0.100 -2.626 1.454
H 0.094 -2.155 3.155
H -0.752 -0.902 -0.374
H 0.726 1.286 0.583
H -1.570 0.457 -2.575
H -0.317 1.619 -2.057

Bond lengths, start to saddle to product (Å; atoms in order): O4-C5 1.35, 1.65, 2.76; O7-H16 0.96, 1.26, 3.18; O4-H16 2.14, 1.22, 0.96